Calculated reactions, lowest barriers found (electronic energies, gas phase; products apart; machine-learned potential, ±0.8 kcal/mol)

C=CC(C#CC)S/C=C/CC
1. C=CC=C=C(C)C(C=S)CC; activation energy 24.3 kcal/mol, reaction energy -5.7 kcal/mol
2. CC#C/C=C/CC(C=S)CC; activation energy 29.9 kcal/mol, reaction energy -6.6 kcal/mol
3. CC#C/C=C/C.CCC=C=S; activation energy 44.0 kcal/mol, reaction energy 16.8 kcal/mol
4. C#C.CC=C=CS/C=C/CC; activation energy 71.4 kcal/mol, reaction energy 38.6 kcal/mol
C=CC(S/C=C/CO)c1ccc(N)cc1
1. C/C=C/c1ccc(N)cc1.OCC=C=S; activation energy 43.1 kcal/mol, reaction energy 18.3 kcal/mol
2. C=C/C=C1/C=CC(N)=CC1.OCC=C=S; activation energy 58.6 kcal/mol, reaction energy 47.8 kcal/mol
C=CCS/C=C/c1ccccc1
1. C=CCC(C=S)c1ccccc1; activation energy 31.2 kcal/mol, reaction energy 1.8 kcal/mol
C=CCS/C=C/CN
1. C=CCC(C=S)CN; activation energy 24.1 kcal/mol, reaction energy -1.7 kcal/mol
2. C=CC.NCC=C=S; activation energy 47.5 kcal/mol, reaction energy 21.2 kcal/mol
3. NCC1CC=CSC1; activation energy 64.7 kcal/mol, reaction energy -24.2 kcal/mol